Lowest calculated barriers found (gas phase, electronic energies; products apart, ions in contact; closed-shell steps only; machine-learned potential, ±0.6 kcal/mol)

C[C@H]1OC(P)=C(C=O)O[C@@H]1[SiH3]
1. C[C@H]1OC(=P)/C(=C\O)O[C@@H]1[SiH3]; barrier 22.2 kcal/mol, energy change 9.4 kcal/mol  ([1,5] hydrogen shift)
2. C/C=C/[SiH3].O=CC(=O)C(=O)P; barrier 54.2 kcal/mol, energy change 21.1 kcal/mol  (retro-[4+2] cycloaddition)
3. C/C=C(\[SiH3])OC(C=O)C(=O)P; barrier 65.9 kcal/mol, energy change 10.5 kcal/mol
4. C/C=C(\[SiH3])O/C(C=O)=C(\O)P; barrier 68.4 kcal/mol, energy change 10.0 kcal/mol

---

NCCC(Br)C(F)F
1. Br.NC/C=C/C(F)F; barrier 59.7 kcal/mol, energy change 20.2 kcal/mol  (loss of hydrogen bromide)
2. C=CC(Br)C(F)F.N; barrier 63.9 kcal/mol, energy change 16.0 kcal/mol  (loss of ammonia)
3. [Br-].[NH3+]C/C=C/C(F)F; barrier 65.1 kcal/mol, energy change 9.9 kcal/mol  (loss of bromide)
4. F.NCC/C(Br)=C\F; barrier 69.0 kcal/mol, energy change 22.1 kcal/mol  (loss of hydrogen fluoride)
5. F.NCC/C(Br)=C/F; barrier 74.1 kcal/mol, energy change 22.3 kcal/mol  (loss of hydrogen fluoride)
6. NCCCC(F)(F)Br; barrier 78.7 kcal/mol, energy change 0.2 kcal/mol
7. F.NC/C=C/C(F)Br; barrier 81.0 kcal/mol, energy change 20.2 kcal/mol  (loss of hydrogen fluoride)
8. C=N.CC(Br)C(F)F; barrier 106.1 kcal/mol, energy change 21.1 kcal/mol